Computed reactions, easiest found (gas phase, no zero-point energy; from a machine-learned potential, ±0.6 kcal/mol)

reaction, reaction energy, barrier (kcal/mol)
C/N=C(/N)C(S)=C=O >> C=N/C(N)=C(/S)C=O  -1.7  22.2